Calculated start, saddle point and product (gas phase, electronic energies; ±0.03 eV)

C=C[O-].N=C=NCC=O → C=CO.N=C=N/C=C\[O-] (hydrogen transfer between molecules)

Reactant (Å):
C -0.20 0.03 0.54
N -1.22 0.32 1.52
C -1.36 -0.15 2.63
N -1.56 -0.40 3.83
C 0.23 -1.41 0.56
O -0.18 -2.22 1.36
H 0.69 0.64 0.70
H -0.53 0.30 -0.46
H -2.02 -1.28 3.98
H 0.96 -1.65 -0.23
C 0.56 1.72 -2.47
C 1.06 0.44 -2.55
O 1.68 -0.24 -1.66
H 0.71 2.33 -1.58
H 0.06 2.15 -3.32
H 0.87 -0.06 -3.52

Transition state (Å), 0.26 eV above it:
C -0.72 -0.72 -0.21
N -1.19 0.04 0.92
C -0.94 -0.10 2.10
N -0.68 0.00 3.31
C -0.57 -2.13 0.02
O -0.54 -2.70 1.11
H 0.47 -0.30 -0.59
H -1.32 -0.50 -1.09
H -1.22 -0.64 3.88
H -0.40 -2.71 -0.91
C 0.67 2.24 -1.44
C 1.57 1.25 -1.63
O 1.62 0.07 -1.06
H -0.14 2.14 -0.73
H 0.77 3.15 -2.00
H 2.38 1.44 -2.35

Product (Å), at -0.06 eV:
C -1.03 -0.87 -0.33
N -1.41 0.06 0.66
C -1.21 0.07 1.86
N -0.98 0.36 3.05
C -0.64 -2.16 0.05
O -0.45 -2.57 1.22
H 0.80 -0.40 -1.01
H -1.41 -0.68 -1.32
H -1.58 -0.13 3.69
H -0.49 -2.85 -0.80
C 0.94 2.12 -1.00
C 1.74 1.20 -1.55
O 1.63 -0.14 -1.49
H 0.08 1.85 -0.40
H 1.17 3.16 -1.15
H 2.60 1.50 -2.14

Bond lengths, start to saddle to product (Å; atoms in order): C1–H7 1.09, 1.32, 2.01; H7–O13 2.70, 1.30, 0.99


CP(C)CN=C=N.C[S-] → CP(C)CN=C=[N-].CS (hydrogen transfer between molecules)

Reactant (Å):
C -0.59 -0.92 -2.32
N 0.69 -0.91 -1.63
C 0.77 -1.39 -0.48
N 0.94 -1.89 0.60
P -1.71 0.52 -1.97
C -0.51 1.90 -2.13
C -1.83 0.44 -0.15
H -1.17 -1.82 -2.10
H -0.40 -0.91 -3.39
H 0.69 -1.28 1.49
H 0.38 1.70 -1.53
H -0.22 2.02 -3.17
H -0.98 2.82 -1.79
H -0.86 0.46 0.36
H -2.35 -0.48 0.15
H -2.42 1.28 0.20
C 2.04 -0.33 3.59
S 0.34 -0.08 2.96
H 2.56 -1.08 2.99
H 2.03 -0.66 4.62
H 2.62 0.60 3.54

Transition state (Å), 0.03 eV above it:
C -0.54 -0.88 -2.31
N 0.73 -0.83 -1.61
C 0.80 -1.33 -0.46
N 0.94 -1.82 0.63
P -1.70 0.55 -2.00
C -0.51 1.94 -2.17
C -1.81 0.49 -0.17
H -1.11 -1.79 -2.08
H -0.35 -0.88 -3.38
H 0.60 -1.13 1.64
H 0.40 1.73 -1.60
H -0.25 2.08 -3.22
H -0.97 2.85 -1.80
H -0.84 0.53 0.32
H -2.33 -0.42 0.14
H -2.40 1.35 0.17
C 2.00 -0.50 3.60
S 0.30 -0.23 2.99
H 2.48 -1.28 3.00
H 1.99 -0.83 4.64
H 2.59 0.41 3.53

Product (Å), at -0.13 eV:
C -0.31 -0.78 -2.33
N 0.91 -0.66 -1.56
C 0.91 -1.26 -0.43
N 0.98 -1.80 0.63
P -1.54 0.61 -2.14
C -0.40 2.03 -2.40
C -1.64 0.70 -0.30
H -0.87 -1.70 -2.12
H -0.08 -0.79 -3.40
H 0.09 -0.97 2.11
H 0.54 1.84 -1.88
H -0.21 2.15 -3.47
H -0.86 2.95 -2.03
H -0.65 0.73 0.14
H -2.16 -0.18 0.08
H -2.21 1.58 -0.01
C 1.65 -0.91 3.83
S -0.08 -0.54 3.40
H 1.99 -1.72 3.18
H 1.70 -1.22 4.87
H 2.28 -0.04 3.68

Changing bonds at start, saddle and product (Å; atoms numbered as listed): N4–H10 1.10, 1.27, 1.92; H10–S18 1.94, 1.65, 1.37